Computed reactions, easiest found (gas phase, no zero-point energy; relative to separate molecules; closed-shell steps only)

Reactant: CN1[C@@H]2N[C@@H]2[C@@]1(C)CCl
Product: CN1C=[NH+][CH-]C1(C)CCl
Barrier: 41.1 ± 2.1 kcal/mol
Reaction energy: -1.4 ± 0.6 kcal/mol

Reactant: CN1[C@@H]2N[C@@H]2[C@@]1(C)CCl
Product: CN[C@](C)(CCl)[C@@H]1C=N1
Barrier: 48.4 ± 0.7 kcal/mol
Reaction energy: -3.5 ± 0.6 kcal/mol

Reactant: CN1[C@@H]2N[C@@H]2[C@@]1(C)CCl
Product: CN1C=NCC1(C)CCl
Barrier: 55.6 ± 0.6 kcal/mol
Reaction energy: -46.8 ± 0.6 kcal/mol

* * *

Reactant: C=C=C(C)CC.ON1CCC1Cl
Product: C=C[C@@](C)(CC)ON1CC[C@H]1Cl
Barrier: 48.3 ± 0.8 kcal/mol
Reaction energy: -28.4 ± 0.8 kcal/mol